Calculated barriers (gas phase, no zero-point energy; closed-shell steps only; machine-learned potential)

Reactions of C=C(C)N=C=NC

| product | barrier (kcal/mol) | kind |
|---|---|---|
| CC1=N[C]N(C)C1 | 53 ± 1 | ring closure (ring of 5) |
| C=NC1=NC1(C)C | 64 ± 1 |  |
| CC(C)=NC1=NC1 | 64 ± 1 |  |
| C=C=C.CNC#N | 66 ± 1 |  |


Reactions of C=CC[C@@H]1C(C)=NS[C@@H]1S

| product | barrier (kcal/mol) | kind |
|---|---|---|
| C=CCC1C(C)N=S2SC12 | 43 ± 1 |  |
| C=CCC1C(C)=N[SH+]C1[S-] | 45 ± 1 | [1,3] hydrogen shift |
| C=C1[C@H]2C[C@@H](C)N1S[C@@H]2S | 58 ± 1 |  |
| CC1=NS[C@@H]2SCCC[C@H]12 | 61 ± 1 |  |
| C=C=C.CC1=CC(S)SN1 | 77 ± 1 |  |


Reactions of C#CNC1=C(C)[C@@H]2C[C@H]12

| product | barrier (kcal/mol) | kind |
|---|---|---|
| C#CNC1=CCC=C1C | 30 ± 2 | ring opening |
| C#CN1[C@H]2[C@H]3C[C@H]3[C@]21C | 62 ± 1 |  |
| C#CNC1=CC(=C)C1C | 62 ± 2 |  |
| C#CNC1C(=C)C=C1C | 64 ± 1 |  |
| CC1=CCC2C=CN=C12 | 69 ± 1 |  |
| C[C@]12C=CN=C1[C@H]1C[C@H]12 | 70 ± 1 |  |


Reactions of CC(=O)C(C)COC=O

| product | barrier (kcal/mol) | kind |
|---|---|---|
| CC1=C(C)OC(O)OC1 | 49 ± 1 |  |
| C/C(O)=C(\C)COC=O | 69 ± 1 | [1,3] hydrogen shift |
| C=C(O)C(C)COC=O | 70 ± 1 | [1,3] hydrogen shift |
| C/C(O)=C(/C)COC=O | 73 ± 1 | [1,3] hydrogen shift |
| CC(CO)C(=O)CC=O | 89 ± 1 |  |


Reactions of C=C1OCCN=C1N(O)Cl

| product | barrier (kcal/mol) | kind |
|---|---|---|
| C=C1OCCN(Cl)/C1=N\O | 35 ± 2 | [1,3] shift of a group |
| CC1(Cl)OCCN=C1N=O | 46 ± 1 |  |
| CC1=C(N(O)Cl)N=CCO1 | 65 ± 1 | [1,5] hydrogen shift |
| C=C/N=C(\C(C)=O)N(O)Cl | 68 ± 1 |  |


Reactions of CCC1=C(C)CCN1OC

| product | barrier (kcal/mol) | kind |
|---|---|---|
| C=O.CCC1=NCCC1C | 28 ± 1 | loss of formaldehyde |
| CC/C(=N\OC)C1(C)CC1 | 62 ± 2 | [1,3] shift of a group |


Reactions of C/C(N)=C\C(C)(C)CBr

| product | barrier (kcal/mol) | kind |
|---|---|---|
| CC(=N)CC(C)(C)CBr | 60 ± 1 | [1,3] hydrogen shift |
| C.CC(C)(C=C=N)CBr | 104 ± 2 | loss of methane |


Reactions of C/C([SiH3])=C(\O)O[SiH](C)P

| product | barrier (kcal/mol) | kind |
|---|---|---|
| CC([SiH3])=C=O.C[SiH](O)P | 47 ± 1 |  |